Calculated reaction path (gas phase, no zero-point energy; ±0.8 kcal/mol)

CCC(=O)OC1=C(C)CN1C → C=C(C)/C(=N/C)OC(=O)CC (ring opening)

Start (Å)
C -2.29 -0.97 -3.06
C -1.52 -1.49 -1.86
C -0.96 -0.37 -1.02
O -1.13 0.80 -1.19
O -0.21 -0.89 -0.00
C 0.40 -0.05 0.88
C 0.32 1.19 1.40
C -0.58 2.37 1.40
C 1.52 0.83 2.25
N 1.47 -0.55 1.67
C 2.65 -0.98 0.94
H -1.64 -0.38 -3.71
H -3.10 -0.33 -2.74
H -2.70 -1.80 -3.63
H -2.15 -2.10 -1.21
H -0.68 -2.13 -2.16
H -1.33 2.28 0.62
H -0.01 3.28 1.23
H -1.08 2.47 2.36
H 2.45 1.34 2.00
H 1.37 0.83 3.33
H 3.45 -1.20 1.64
H 2.42 -1.89 0.39
H 3.00 -0.22 0.23

Saddle point (Å), 29 kcal/mol above the start
C -1.80 -0.27 -3.31
C -1.14 -1.03 -2.17
C -0.58 -0.11 -1.12
O -0.48 1.08 -1.20
O -0.16 -0.85 -0.04
C 0.39 -0.20 1.05
C 0.16 1.03 1.61
C -1.04 1.91 1.67
C 1.35 1.09 2.40
N 1.33 -0.84 1.77
C 2.32 -1.62 1.03
H -1.09 0.41 -3.78
H -2.63 0.32 -2.94
H -2.17 -0.97 -4.06
H -1.83 -1.71 -1.68
H -0.31 -1.65 -2.53
H -1.91 1.41 1.26
H -0.89 2.83 1.12
H -1.25 2.17 2.71
H 2.32 1.15 1.93
H 1.32 1.43 3.44
H 3.29 -1.49 1.52
H 2.06 -2.68 1.08
H 2.42 -1.34 -0.03

Product (Å), -20 kcal/mol from the start
C -1.29 0.20 -3.28
C -1.16 -0.61 -2.00
C -0.23 0.03 -1.02
O 0.34 1.08 -1.14
O -0.09 -0.75 0.09
C 0.73 -0.24 1.11
C 0.03 0.66 2.06
C -1.45 0.86 1.86
C 0.72 1.25 3.04
N 1.94 -0.58 1.22
C 2.51 -1.44 0.20
H -0.32 0.32 -3.76
H -1.68 1.20 -3.07
H -1.96 -0.29 -3.98
H -2.13 -0.72 -1.50
H -0.81 -1.62 -2.19
H -1.98 -0.09 1.88
H -1.66 1.34 0.91
H -1.84 1.49 2.65
H 1.78 1.08 3.14
H 0.22 1.90 3.74
H 3.58 -1.53 0.38
H 2.06 -2.43 0.22
H 2.36 -1.02 -0.80

Changing bonds at start, saddle and product (Å; atoms numbered as listed): C9–N10 1.50, 2.03, 2.85


N/C=C/C(O)CS → C=S.NC/C=C\O

Start (Å)
N -2.31 0.16 -1.57
C -1.46 0.29 -0.48
C -0.16 0.60 -0.54
C 0.74 0.62 0.67
O 0.05 0.37 1.88
C 1.92 -0.34 0.51
S 1.41 -2.08 0.57
H -3.27 0.40 -1.38
H -1.99 0.60 -2.42
H -1.91 0.07 0.48
H 0.31 0.84 -1.49
H 1.16 1.62 0.78
H -0.04 -0.59 1.94
H 2.45 -0.14 -0.42
H 2.61 -0.21 1.34
H 0.55 -2.01 -0.45

Saddle point (Å), 49 kcal/mol above the start
N -1.98 -0.43 -1.60
C -1.22 -0.22 -0.38
C -0.27 0.85 -0.29
C 0.58 0.93 0.81
O 0.17 0.46 2.03
C 1.85 -0.39 0.25
S 1.19 -1.94 0.39
H -2.69 0.28 -1.71
H -1.39 -0.41 -2.41
H -1.86 -0.30 0.50
H 0.04 1.38 -1.19
H 1.23 1.79 0.90
H 0.18 -0.52 1.99
H 2.22 -0.07 -0.72
H 2.49 -0.08 1.07
H -0.51 -1.14 -0.23

Product (Å), 28 kcal/mol from the start
N -2.44 -0.25 -1.31
C -1.00 -0.21 -1.05
C -0.45 1.16 -0.76
C 0.13 1.56 0.38
O 0.42 0.81 1.48
C 2.64 -1.49 1.29
S 1.29 -2.36 1.38
H -2.93 0.18 -0.54
H -2.65 0.32 -2.13
H -0.80 -0.90 -0.23
H -0.58 1.92 -1.52
H 0.45 2.58 0.51
H 0.22 -0.12 1.32
H 3.62 -1.96 1.24
H 2.61 -0.40 1.28
H -0.50 -0.63 -1.92

Bond lengths, start to saddle to product (Å; atoms in order): C4–C6 1.53, 1.92, 4.05; S7–H16 1.34, 1.97, 4.13; C2–H16 3.06, 1.18, 1.09


C=C=C(OC)B(CO)N(C)C → COC1=C(C)OCB1N(C)C

Start (Å)
C 1.10 -2.02 2.30
C 0.39 -1.46 1.34
C -0.29 -0.81 0.43
O -1.32 -1.38 -0.31
C -1.62 -2.71 0.05
B 0.05 0.69 0.08
C 0.17 1.78 1.24
O -0.15 1.22 2.52
N 0.25 1.08 -1.24
C 0.25 0.18 -2.38
C 0.52 2.45 -1.64
H 2.02 -2.53 2.09
H 0.77 -1.97 3.33
H -2.44 -3.02 -0.60
H -0.76 -3.36 -0.10
H -1.93 -2.77 1.09
H 1.19 2.19 1.25
H -0.50 2.62 1.02
H -0.07 1.92 3.16
H -0.55 0.43 -3.08
H 1.20 0.26 -2.92
H 0.11 -0.84 -2.06
H 1.48 2.51 -2.16
H -0.26 2.81 -2.33
H 0.55 3.11 -0.78

Saddle point (Å), 46 kcal/mol above the start
C 0.74 -1.52 2.75
C 0.20 -0.79 1.65
C -0.00 -0.72 0.32
O -0.17 -1.79 -0.53
C -0.46 -3.03 0.10
B 0.03 0.75 -0.15
C 0.39 1.59 1.16
O 0.16 0.59 2.22
N -0.18 1.30 -1.41
C -0.52 0.53 -2.59
C -0.07 2.72 -1.68
H 1.32 -2.41 2.54
H 0.10 -1.60 3.63
H -0.70 -3.72 -0.70
H 0.40 -3.40 0.66
H -1.30 -2.92 0.78
H 1.44 1.88 1.22
H -0.23 2.45 1.39
H 0.96 0.15 2.88
H -1.47 0.86 -3.00
H 0.24 0.66 -3.36
H -0.58 -0.52 -2.33
H 0.69 2.91 -2.44
H -1.02 3.12 -2.05
H 0.20 3.27 -0.78

Product (Å), -35 kcal/mol from the start
C 1.31 -1.65 2.62
C 0.86 -0.57 1.72
C 0.45 -0.66 0.43
O 0.44 -1.88 -0.24
C -0.84 -2.49 -0.19
B 0.12 0.76 -0.05
C 0.39 1.62 1.26
O 0.86 0.67 2.26
N -0.30 1.24 -1.29
C -0.49 0.39 -2.45
C -0.57 2.64 -1.54
H 1.36 -2.59 2.07
H 0.62 -1.76 3.46
H -0.77 -3.40 -0.78
H -1.12 -2.74 0.83
H -1.60 -1.84 -0.62
H 1.17 2.37 1.16
H -0.49 2.11 1.68
H 2.29 -1.42 3.02
H -1.53 0.40 -2.77
H 0.12 0.75 -3.28
H -0.19 -0.62 -2.21
H 0.07 3.03 -2.33
H -1.61 2.78 -1.86
H -0.41 3.23 -0.64

Bond lengths, start to saddle to product (Å; atoms in order): O8–H19 0.96, 1.12, 2.65; C1–H19 4.20, 1.69, 1.09; C2–O8 2.98, 1.50, 1.35